Calculated reactions (electronic energies, gas phase; relative to separate molecules; machine-learned potential, ±0.7 kcal/mol)

CN[C@H](C)[C@@H:3](/C=[CH:4]\C)[N:2]=[CH2:1]>>CNC(C)/[CH:3]=C/[CH2:4]C.[CH:1]#[N:2]
broken C1-H5, N2-C3; formed C4-H5
Ea = 45.1 kcal/mol

NC[SiH2][OH:1].O=NC[C:2]#C[OH:3]>>NC[SiH2][OH:1].O=NC[CH:2]=C=[O:3]
broken O1-H4, O3-H5; formed O1-H5, H4-C2
Ea = 13.9 kcal/mol